Lowest calculated barriers found (electronic energies, gas phase; reactants and products apart; closed-shell steps only; from a machine-learned potential)

Start: CC(C)=N/C(O)=N/CO
→ C=C(C)/N=C(/O)NCO: barrier 150 ± 3 kJ/mol; energy change 2 ± 3 kJ/mol  ([1,5] hydrogen shift)
→ CC1(C)N=C(O)N1CO: barrier 159 ± 3 kJ/mol; energy change 41 ± 3 kJ/mol  (ring closure (ring of 4))


Start: N=C1C(N)=C1Br.ONCCF
→ N=C1[C@H](Br)[C@@]1(N)N(O)CCF: barrier 157 ± 3 kJ/mol; energy change -91 ± 3 kJ/mol  (addition)
→ N=C1[C@H](N)[C@@]1(Br)ONCCF: barrier 233 ± 3 kJ/mol; energy change -54 ± 3 kJ/mol  (addition)


Start: C=C1NC[C@H](N)O[C@@H]1C
→ CC1=NC[C@H](N)O[C@@H]1C: barrier 257 ± 3 kJ/mol; energy change -25 ± 3 kJ/mol  ([1,3] hydrogen shift)
→ C[C@H]1O[C@@H]2CN[C@@]1(C)N2: barrier 278 ± 3 kJ/mol; energy change -18 ± 3 kJ/mol
→ C/C=C(/C)NCC(N)=O: barrier 289 ± 3 kJ/mol; energy change -67 ± 3 kJ/mol
→ C=C(NCC=O)C(C)N: barrier 320 ± 3 kJ/mol; energy change 39 ± 3 kJ/mol
→ C=C1[NH2+]C[C-](N)OC1C: barrier 338 ± 3 kJ/mol; energy change 328 ± 3 kJ/mol  (hydrogen shift)


Start: COOc1ccc(OC(C)=O)cc1
→ C=C=O.COOc1ccc(O)cc1: barrier 296 ± 2 kJ/mol; energy change 148 ± 2 kJ/mol  (loss of ketene)


Start: C/N=C1\C(C)=C(C)C1N
→ CN=C=C(C)/C(C)=C/N: barrier 137 ± 3 kJ/mol; energy change 14 ± 3 kJ/mol  (ring opening)
→ CN=C=C(C)/C(C)=C\N: barrier 202 ± 3 kJ/mol; energy change 15 ± 3 kJ/mol  (ring opening)
→ C=N[C@]12[C@@H](C)[C@@]1(C)[C@@H]2N: barrier 303 ± 3 kJ/mol; energy change 105 ± 3 kJ/mol
→ C/C=C(C)/C(C=N)=N\C: barrier 303 ± 3 kJ/mol; energy change -13 ± 3 kJ/mol
→ CC1=C(N)[C@H]2N(C)[C@@]12C: barrier 306 ± 3 kJ/mol; energy change 138 ± 3 kJ/mol
→ C=N[C-]1C(C)=C(C)C1[NH3+]: barrier 353 ± 3 kJ/mol; energy change 255 ± 3 kJ/mol  ([1,5] hydrogen shift)
→ C/N=C1\[C@H](C)[C@@]2(C)N[C@@H]12: barrier 356 ± 3 kJ/mol; energy change 61 ± 3 kJ/mol


Start: CC[C@H]1C[C@@H]1OCO
→ C=O.CC[C@H]1C[C@@H]1O: barrier 202 ± 1 kJ/mol; energy change 74 ± 1 kJ/mol  (loss of formaldehyde)
→ C=C(CCC)OCO: barrier 298 ± 8 kJ/mol; energy change -47 ± 1 kJ/mol
→ CC/C=C(\C)OCO: barrier 303 ± 2 kJ/mol; energy change -41 ± 1 kJ/mol


Start: O=C1CCC1O.[C-]#[N+]C/C=C/O
→ O/C=C/[CH-][N+]#C[C@]1(O)CC[C@H]1O: barrier 155 ± 4 kJ/mol; energy change 28 ± 4 kJ/mol  (addition)


Start: O=C=C(Cl)SC1(Cl)CCC1
→ Cl.O=C=C(Cl)SC1=CCC1: barrier 216 ± 3 kJ/mol; energy change 91 ± 3 kJ/mol  (loss of hydrogen chloride)
→ ClC1=CCC1.O=CC(=S)Cl: barrier 227 ± 3 kJ/mol; energy change 92 ± 3 kJ/mol
→ O=C1SC1(Cl)C1(Cl)CCC1: barrier 295 ± 3 kJ/mol; energy change -31 ± 3 kJ/mol